Calculated start, saddle point and product (electronic energies, gas phase; ±3 kJ/mol)

N#CC1(Br)CC=NCC1 → Br.N#CC1=CC=NCC1 (loss of hydrogen bromide)

Reactant (Å):
N 0.7 -3.1 1.4
C 0.4 -2.0 1.1
C 0.0 -0.7 0.7
Br -0.5 0.3 2.3
C -1.1 -0.7 -0.3
C -1.3 0.6 -1.0
N -0.5 1.6 -1.0
C 0.8 1.5 -0.3
C 1.2 0.1 0.1
H -0.9 -1.5 -1.0
H -2.1 -1.0 0.2
H -2.3 0.8 -1.5
H 0.7 2.1 0.5
H 1.6 1.9 -1.0
H 1.5 -0.5 -0.8
H 2.0 0.1 0.8

Transition state (Å), 222 kJ/mol above it:
N 1.0 -3.2 1.1
C 0.6 -2.1 0.8
C 0.2 -0.9 0.2
Br -0.9 0.1 2.7
C -1.1 -0.7 -0.2
C -1.2 0.5 -1.2
N -0.4 1.5 -1.3
C 0.6 1.5 -0.3
C 1.3 0.2 -0.0
H -1.7 -1.5 -0.4
H -1.5 -0.2 0.9
H -2.1 0.4 -1.9
H 0.2 1.9 0.6
H 1.4 2.2 -0.7
H 1.8 -0.2 -0.9
H 2.0 0.2 0.8

Product (Å), at +39 kJ/mol:
N 0.3 -2.7 1.6
C 0.1 -1.9 0.8
C -0.0 -0.8 -0.1
Br 0.7 -0.0 4.0
C -1.1 -0.7 -0.9
C -1.2 0.4 -1.9
N -0.5 1.5 -1.8
C 0.3 1.6 -0.6
C 1.0 0.3 -0.2
H -1.9 -1.5 -0.9
H 0.5 -1.3 3.4
H -1.9 0.3 -2.7
H -0.3 1.9 0.2
H 1.0 2.4 -0.8
H 1.8 0.0 -0.9
H 1.5 0.4 0.8

Changing bonds at start, saddle and product (Å; atoms numbered as listed): C3-Br4 1.97, 2.84, 4.20; C5-H11 1.09, 1.23, 4.68; Br4-H11 2.89, 1.94, 1.42